Calculated reaction path (gas phase, no zero-point energy; ±1.4 kcal/mol)

O=CC(=S)[C@H]1[C@H]2CS[C@H]21 → O=CC(=S)C1C=CSC1

15
reactant, positions in Å
O -0.48 2.56 0.04
C -1.17 1.84 -0.64
C -0.70 0.51 -1.15
S -1.68 -0.33 -2.13
C 0.64 0.06 -0.72
C 1.01 -0.20 0.72
C -0.14 -0.69 1.58
S -0.39 -2.17 0.52
C 0.99 -1.33 -0.30
H -2.19 2.11 -0.95
H 1.44 0.57 -1.25
H 1.88 0.27 1.14
H -1.01 -0.03 1.65
H 0.17 -0.99 2.58
H 1.82 -1.87 -0.71

15
transition state, 30 kcal/mol above the reactant
O 0.43 2.76 -0.66
C -0.55 2.07 -0.80
C -0.51 0.58 -0.95
S -1.86 -0.24 -1.41
C 0.79 -0.04 -0.53
C 0.49 0.11 0.94
C -0.39 -0.95 1.48
S -0.20 -2.35 0.35
C 0.92 -1.51 -0.58
H -1.56 2.49 -0.91
H 1.66 0.51 -0.87
H 0.88 0.91 1.54
H -1.45 -0.67 1.54
H -0.06 -1.31 2.45
H 1.59 -2.05 -1.23

15
product, -30 kcal/mol relative to the reactant
O 0.48 2.73 -0.53
C -0.54 2.15 -0.85
C -0.95 0.84 -0.25
S -2.43 0.28 -0.60
C 1.20 -0.25 -0.32
C 0.08 0.17 0.63
C -0.39 -1.11 1.31
S -0.06 -2.49 0.17
C 1.17 -1.55 -0.64
H -1.25 2.56 -1.58
H 1.89 0.47 -0.73
H 0.44 0.90 1.35
H -1.45 -1.09 1.54
H 0.18 -1.28 2.22
H 1.81 -2.03 -1.35

Bond lengths, start to saddle to product (Å; atoms in order): C3-C5 1.48, 1.49, 2.41; C6-C9 1.52, 2.26, 2.39; C3-C6 2.63, 2.19, 1.51